Addition, calculated (gas phase, electronic energies; relative to separate molecules; closed-shell steps only; machine-learned potential)

barrier, reaction energy in kcal/mol
BO.O=C1C=CC(=O)C(B(O)O)=C1>>O=C1C=CC(OBO)C(B(O)O)=C1  16.7 ± 0.9  -44.5 ± 0.9
C#CC1=CC(=O)C=CC1=O.NO>>C#CC1=CC(=O)C=CC1(O)NO  31.2 ± 0.9  -10.5 ± 0.8
CS/C(O)=N\N.O=C1CCPC1>>CS/C(O)=N\NC1(O)CCPC1  31.3 ± 0.8  -13.3 ± 0.8
O=C1C=CC(=O)C=C1.Oc1ccccc1>>O=C1C=CC(=O)[C@@H]([C@H]2C=CC=CC2=O)C1  32.1 ± 0.6  -2.4 ± 0.6
CS(=O)(=O)C1=CC(=O)C=CC1=O.O=[O+][O-]>>O=C1C=CC(=O)C(S(=O)(=O)COOO)=C1  34.9 ± 2.3  -40.9 ± 1.1
C#CCC1=CC(=O)C=CC1=O.O=CO>>O=CO/C=C/CC1=CC(=O)C=CC1=O  35.0 ± 0.6  -25.8 ± 0.6
O=C1C=CC(=O)C(O)=C1.O=COO>>O=COOC1(O)C=CC(=O)C(O)=C1  36.5 ± 0.5  -1.8 ± 0.5
C[Si](C)(C)C1=CC(=O)C=CC1=O.NN>>C[Si](C)(C)C1=CC(=O)C(NN)CC1=O  39.4 ± 1.0  -18.8 ± 1.0
N#CC1=CC(=O)C=CC1=O.NO>>N=C(NO)C1=CC(=O)C=CC1=O  45.4 ± 0.8  -17.0 ± 0.8
C=NC1NN1.[C-]#[N+]C/C=C\O>>O/C=C\CN[C]CN=C1NN1  45.6 ± 0.8  8.0 ± 0.8
CS.O=C1C=CC(=O)C(B(O)O)=C1>>CSC1CC(=O)C=C(B(O)O)C1=O  48.9 ± 0.9  -16.9 ± 0.9
CS(=O)C1=CC(=O)C=CC1=O.S>>CS(=O)C1=CC(=O)CC(S)C1=O  49.5 ± 0.9  -15.7 ± 0.8
O=C1C=CC(=O)C(C(F)F)=C1.S>>O=C1C=CC(=O)[C@@H](C(F)F)[C@@H]1S  52.4 ± 0.9  -13.7 ± 0.8
C=C(C)C1=CC(=O)C=CC1=O.N>>C=C(C)C1=CC(O)=CC(N)C1=O  62.5 ± 0.9  -3.4 ± 0.8
O=C1C=CC(=O)C(C2CC2)=C1.[SiH4]>>O=C1CC=C(O[SiH3])C=C1C1CC1  62.9 ± 0.9  -38.3 ± 0.8